Reactions found by calculation (electronic energies, gas phase; products apart; closed-shell steps only; machine-learned potential)

CC(C)[C@@H]1CC[C@@H]([CH2:1][CH2:2][OH:3])C1>>CC(C)[C@@H]1CC[C@@H]([CH:1]=[CH2:2])C1.[OH2:3]
broken C1-H4, C2-O3; formed O3-H4
Ea = 300 ± 2 kJ/mol, energy change +50 ± 2 kJ/mol

CC(C)[C@@H]1CC[C@@H:1]([CH2:3]CO)[CH2:2]1>>CC(C)C(CC/[CH:1]=[CH:3]\CO)[CH3:2]
broken C1-C2, C3-H4; formed C2-H4
Ea = 445 ± 2 kJ/mol, energy change +76 ± 2 kJ/mol

---

FC[C@H]1CC[C@H]([C@@H:1]2[CH2:2][O:3]2)C1>>FC[C@H]1CC[C@H]([C:1]([CH3:2])=[O:3])C1
broken C1-H4, C2-O3; formed C2-H4
Ea = 256 ± 9 kJ/mol, energy change -121 ± 3 kJ/mol

FC[C@H]1CC[C@H]([C@@H:1]2[CH2:2][O:3]2)C1>>FC[C@H]1CC[C@H]([CH2:1][CH:2]=[O:3])C1
broken C1-O3, C2-H4; formed C1-H4
Ea = 257 ± 9 kJ/mol, energy change -92 ± 3 kJ/mol

FC[C@H]1CC[C@H:1]([C@@H:2]2C[O:3]2)C1>>FCC1CC/[C:1](=[CH:2]/C[OH:3])C1
broken C1-H4, C2-O3; formed O3-H4
Ea = 263 ± 3 kJ/mol, energy change -49 ± 3 kJ/mol